Calculated reactions, lowest barriers found (electronic energies, gas phase; products apart; machine-learned potential, ±0.7 kcal/mol)

**C=C/C=C(\C)C(C)(F)S**
1. C=C(/C=C\C)C(C)(F)S; barrier 41.2 kcal/mol   reaction energy 3.5 kcal/mol  ([1,5] hydrogen shift)
2. C=C/C=C(\C)C(C)=S.F; barrier 46.3 kcal/mol   reaction energy 6.6 kcal/mol  (loss of hydrogen fluoride)
3. C=C/C=C(\C)C(=C)S.F; barrier 53.0 kcal/mol   reaction energy 14.0 kcal/mol  (loss of hydrogen fluoride)
4. C/C=C/[C@@]1(C)S[C@]1(C)F; barrier 54.0 kcal/mol   reaction energy -2.4 kcal/mol
5. C/C=C\[C@@]1(C)C[C@@]1(F)S; barrier 76.6 kcal/mol   reaction energy 14.8 kcal/mol

---

**CC[C@@]1(C)CC=N[C@H]1OC**
1. C=O.CCC1(C)C=NCC1; barrier 50.1 kcal/mol   reaction energy 14.1 kcal/mol  (loss of formaldehyde)
2. CCC1(C)C=CN=C1.CO; barrier 62.0 kcal/mol   reaction energy 18.7 kcal/mol  (loss of methanol)
3. CC[C@]1(C)C=N[C@H](OC)C1; barrier 66.3 kcal/mol   reaction energy -0.4 kcal/mol  ([1,3] shift of a group)